Easiest reactions found, calculated (electronic energies, gas phase; relative to separate molecules; products apart, ions in contact; machine-learned potential)

CNN(C)C#CSN(C)P
- C=N.CN=C=CSN(C)P: Ea = 33.1 ± 0.7 kcal/mol   energy change -13.0 ± 0.8 kcal/mol
- C=NP.CNN(C)C=C=S: Ea = 38.0 ± 0.8 kcal/mol   energy change 7.6 ± 0.7 kcal/mol
- CNN(C)C#C[S-].C[N+]#[PH2]: Ea = 44.2 ± 2.1 kcal/mol   energy change 34.8 ± 2.1 kcal/mol  (dissociation)
- CN=P.CNN(C)C#CS: Ea = 47.9 ± 2.1 kcal/mol   energy change 22.9 ± 0.7 kcal/mol

C=CONC=O.CC(C=N)C=S
- C/C(C=N)=C\SC(C)ONC=O: Ea = 24.6 ± 0.8 kcal/mol   energy change -31.9 ± 0.8 kcal/mol  (addition)

C[C@H](O)[C@@](S)(C=N)SC[SiH3]
- CC=O.N/C=C(/S)SC[SiH3]: Ea = 35.2 ± 0.7 kcal/mol   energy change 12.3 ± 0.7 kcal/mol  (loss of acetaldehyde)
- C=CC(S)(C=N)SC[SiH3].O: Ea = 76.1 ± 0.7 kcal/mol   energy change 19.1 ± 0.7 kcal/mol  (loss of water)

C#COCCO
- C=C=O.C=CO: Ea = 35.5 ± 0.2 kcal/mol   energy change -21.1 ± 0.2 kcal/mol  (loss of ketene)
- [C]1COCCO1: Ea = 62.9 ± 0.4 kcal/mol   energy change 13.2 ± 0.2 kcal/mol
- C#COC=C.O: Ea = 75.7 ± 0.2 kcal/mol   energy change 11.7 ± 0.2 kcal/mol  (loss of water)
- C#COC.C=O: Ea = 111.9 ± 0.2 kcal/mol   energy change 21.4 ± 0.2 kcal/mol  (loss of formaldehyde)

FC(=S)OC1CCC1=S
- FC(=S)OC1=C(S)CC1: Ea = 44.6 ± 0.6 kcal/mol   energy change 5.6 ± 0.6 kcal/mol
- O=C(F)SC1CCC1=S: Ea = 45.8 ± 0.6 kcal/mol   energy change -18.5 ± 0.6 kcal/mol  ([1,3] shift of a group)
- O=C(F)SSC1=CCC1: Ea = 51.9 ± 2.1 kcal/mol   energy change -14.4 ± 0.6 kcal/mol  ([3,3] sigmatropic shift)
- C=C=S.C=COC(F)=S: Ea = 53.8 ± 2.1 kcal/mol   energy change 25.7 ± 0.6 kcal/mol  (retro-[2+2] cycloaddition)
- FC(=S)OC1CC=C1S: Ea = 57.5 ± 0.6 kcal/mol   energy change 3.4 ± 0.6 kcal/mol
- FC1CCC1=S.O=C=S: Ea = 68.2 ± 0.6 kcal/mol   energy change -15.1 ± 0.6 kcal/mol

CC(C=O)CP.CC(N)N=O
- C[C@@H](CP)[C@H](O)N[C@H](C)N=O: Ea = 35.8 ± 0.8 kcal/mol   energy change -11.7 ± 0.8 kcal/mol  (addition)

CC1=C=CNC(O)N1N
- CC(=C=CNC=O)NN: Ea = 24.2 ± 0.6 kcal/mol   energy change -25.0 ± 0.6 kcal/mol
- CC(=C=CN)N(N)C=O: Ea = 40.0 ± 0.7 kcal/mol   energy change -26.2 ± 0.6 kcal/mol
- CC1=C=CN=CN1N.O: Ea = 43.7 ± 0.7 kcal/mol   energy change 1.7 ± 0.6 kcal/mol  (loss of water)
- CC1=[N+](N)C([O-])NC=C1: Ea = 44.3 ± 0.6 kcal/mol   energy change -38.5 ± 0.6 kcal/mol  ([1,5] hydrogen shift)

N#CSC(=O)N(O)CO
- C=O.N#CS/C(O)=N\O: Ea = 34.4 ± 0.6 kcal/mol   energy change 28.2 ± 0.6 kcal/mol  (loss of formaldehyde)
- N=c1on(CO)c(=O)s1: Ea = 47.5 ± 0.7 kcal/mol   energy change -10.1 ± 0.6 kcal/mol
- N#CS/C(=N\O)OCO: Ea = 61.0 ± 0.6 kcal/mol   energy change 13.5 ± 0.6 kcal/mol  ([1,3] shift of a group)
- N#CSC1(O)OCN1O: Ea = 66.5 ± 0.6 kcal/mol   energy change 23.4 ± 0.6 kcal/mol